Calculated reactions, lowest barriers found (electronic energies, gas phase; products apart; closed-shell steps only; from a machine-learned potential)

reaction, barrier, reaction energy (kcal/mol)
CN1N=CCC1=O -> C[N+]1=NCC=C1[O-] | 50.0 ± 0.5 | 34.2 ± 0.5
CN1N=CCC1=O -> C/N=N/C=C\C=O | 60.8 ± 0.5 | 38.2 ± 0.5
CN1N=CCC1=O -> C[NH+]1N=CC=C1[O-] | 63.3 ± 0.5 | 22.7 ± 0.5
CN1N=CCC1=O -> Cn1nccc1O | 69.0 ± 0.5 | 2.0 ± 0.5
CN1N=CCC1=O -> [C-]#[N+]N(C)C(C)=O | 89.3 ± 0.5 | 34.5 ± 0.5
C=NOC(N)N=C=CC(C)C -> C=NO[C@H](N)[C@@H](C#N)C(C)C | 45.4 ± 0.8 | -28.9 ± 0.8
C=NOC(N)N=C=CC(C)C -> CC(C)C=C=NC=N.CN=O | 53.5 ± 0.8 | 29.0 ± 0.8
C=C1CC(S)CC=C1CC -> C=C(C)/C(=C\CC=S)CC | 40.7 ± 0.7 | 24.4 ± 0.7
C=C1CC(S)CC=C1CC -> C=C1C[C@H]2CC[C@]1(CC)S2 | 48.1 ± 2.1 | -6.4 ± 0.7
C=C1CC(S)CC=C1CC -> C=CC(CC)C(=C)CC=S | 64.6 ± 0.7 | 28.6 ± 0.7
C=C1CC(S)CC=C1CC -> C=C1C[C@H]2C[C@H](S2)[C@H]1CC | 67.5 ± 2.1 | 8.6 ± 0.7
C=C1CC(S)CC=C1CC -> C=C(CC=S)/C(=C\C)CC | 81.5 ± 0.7 | 25.3 ± 0.7